Calculated reactions (electronic energies, gas phase; relative to separate molecules; closed-shell steps only; from a machine-learned potential)

C[C@@H]1OCC(=S)[C@H]1C

| product | barrier (kJ/mol) | kind |
|---|---|---|
| C[C@@H]1[C@@H]2S[C@@H]2O[C@H]1C | 193 ± 2 |  |
| CC1=C(S)COC1C | 209 ± 2 |  |
| CC1=[O+]C[C@H]([S-])[C@H]1C | 255 ± 2 | hydrogen shift |
| CC1=C([S-])C[OH+]C1C | 264 ± 2 | hydrogen shift |
| C=CC(C)OCC=S | 287 ± 9 |  |
| C=CC(C)C(=S)CO | 294 ± 2 |  |

C[C@@H]1C=C[C@@](C)(S)O1

| product | barrier (kJ/mol) | kind |
|---|---|---|
| Cc1ccc(C)o1.S | 151 ± 2 | loss of hydrogen sulfide |
| CC(=S)/C=C\C(C)O | 153 ± 2 |  |
| C[C@@H]1C[C@H]2S[C@@]2(C)O1 | 238 ± 2 |  |
| C=C(S)/C=C\C(C)O | 282 ± 2 |  |
| CC1=CCC(C)(S)O1 | 290 ± 3 |  |

BO.CS(=O)(=O)OCCOC(F)(F)F

| product | barrier (kJ/mol) | kind |
|---|---|---|
| C[SH](=O)(OBO)OCCOC(F)(F)F | 118 ± 4 | addition |
| O=S(=O)(CBO)OCCOC(F)(F)F.[H][H] | 201 ± 4 |  |
| CCOC(F)(F)F.CS(=O)(=O)OBO | 239 ± 5 |  |

C=CN(Br)CC(=O)NO

| product | barrier (kJ/mol) | kind |
|---|---|---|
| ONC1(Br)CN=CCO1 | 150 ± 9 |  |
| CC1N(Br)CC(=O)N1O | 155 ± 3 |  |
| C=C(NO)OC/C=N/Br | 240 ± 3 | [3,3] sigmatropic shift |
| O/N=C1/CN(Br)CCO1 | 268 ± 3 |  |
| C=CN(C)Br.O=C=NO | 368 ± 3 |  |

CCC(C)Cl.COCCNS

| product | barrier (kJ/mol) | kind |
|---|---|---|
| CCC(C)[NH+](S)CCOC.[Cl-] | 240 ± 3 | substitution at carbon |

Clc1nc[nH]n1.S=C1CCC=N1

| product | barrier (kJ/mol) | kind |
|---|---|---|
| ClC1=NC(SC2=NC=CC2)NN1 | 150 ± 4 | addition |
| S[C@@]1([C@@H]2N=NC(Cl)=N2)CCC=N1 | 164 ± 4 | addition |
| [S-]C1=N[C@@H]([C@]2(Cl)N=C[NH+]=N2)CC1 | 192 ± 9 | addition |
| Cl[C@@]12N=CNN1[C@@H]1CCC(=N1)S2 | 214 ± 4 | [4+2] cycloaddition |
| ClC1=NNCN1SC1=CCC=N1 | 231 ± 4 | addition |
| ClC1=NN[C@@H]2[C@@H]3CCC(=N3)SN12 | 236 ± 4 | [4+2] cycloaddition |
| SC1=NC(c2nc(Cl)n[nH]2)CC1 | 237 ± 4 | addition |

CC(C)COC(F)Cl

| product | barrier (kJ/mol) | kind |
|---|---|---|
| CC(C)CF.O=CCl | 291 ± 2 |  |
| C[C@@H]1CO[C@@H](Cl)C1.F | 367 ± 2 | loss of hydrogen fluoride |

O[C@@]12O[C@@H]1OCS2

| product | barrier (kJ/mol) | kind |
|---|---|---|
| O=C1SCOC1O | 87 ± 2 |  |
| C=S.O=CC(=O)O | 97 ± 2 |  |
| O=C(O)C1OCS1 | 99 ± 2 |  |
| O=C1OCOCS1 | 313 ± 2 |  |

CC1=C(Cl)PN1

| product | barrier (kJ/mol) | kind |
|---|---|---|
| CC(=N)C(=P)Cl | 113 ± 2 | ring opening |
| CC1=[NH+][P-]C1Cl | 138 ± 2 | [1,2] hydrogen shift |
| CC1=C(PCl)N1 | 259 ± 2 |  |

SN1COC1

| product | barrier (kJ/mol) | kind |
|---|---|---|
| C=NS.C=O | 179 ± 2 | retro-[2+2] cycloaddition |
| C=[N+]([S-])CO | 203 ± 1 |  |
| [H][H].[S-][N+]1=COC1 | 212 ± 1 | loss of hydrogen |
| SCN1CO1 | 257 ± 2 |  |

FC1CNC1=S.N=C1CC=CN1

| product | barrier (kJ/mol) | kind |
|---|---|---|
| N=C1C[C@@H](S[C@H]2NC[C@@H]2F)C=N1 | 190 ± 4 | addition |

CC(OS(C)(=O)=O)C(F)F.COO

| product | barrier (kJ/mol) | kind |
|---|---|---|
| COOS(C)(=O)(O)OC(C)C(F)F | 192 ± 4 | addition |